Loss of hydrogen chloride: 12 computed examples (gas phase, electronic energies; products apart; closed-shell steps only)

barrier, reaction energy in kJ/mol
C[C@H](/C(Cl)=N/N)[C@H](C)N(C)N | C[C@@H]1/C(=N/N)NN(C)[C@H]1C.Cl | 99 ± 3 | -8 ± 3
C[Si@@H]1S[C@@](C)(Cl)O[C@H]1F | C=C1O[C@@H](F)[Si@H](C)S1.Cl | 155 ± 3 | 74 ± 3
C=C(C)C(CO)C(S)(Cl)Cl | C=C(C)C(CO)C(=S)Cl.Cl | 167 ± 3 | 19 ± 3
C[C@@H]1OC[C@](O)(Cl)C1=O | CC1OC=C(O)C1=O.Cl | 209 ± 3 | 36 ± 3
CC1CC1C(=[OH+])[BH-](Cl)C=N | CC1C/C1=C(\O)BC=N.Cl | 227 ± 3 | 172 ± 3
CC1=C(CCl)SC1 | C=C1SC=C1C.Cl | 240 ± 2 | 76 ± 2
SC(Cl)/C=N/CBr | Cl.S/C=C\N=C\Br | 243 ± 3 | 53 ± 2
C[C@@H](F)[C@@H](Cl)CCl | CC(F)/C=C\Cl.Cl | 270 ± 2 | 80 ± 2
CC1C=C=C(Cl)CN1 | CC1=CC#CCN1.Cl | 281 ± 3 | 114 ± 2
CC1C=C=C(Cl)CN1 | CC1C=C=C=CN1.Cl | 301 ± 3 | 182 ± 2
C/C(Cl)=C/N(C=O)CN | C=C=CN(C=O)CN.Cl | 312 ± 3 | 131 ± 3
C=C(F)Cl | C#CF.Cl | 367 ± 1 | 195 ± 1